Easiest reactions found, calculated (gas phase, no zero-point energy; reactants and products apart; closed-shell steps only)

CCCC(=O)SC.CP(C)C

| product | barrier (kcal/mol) | reaction energy (kcal/mol) |
|---|---|---|
| CCCC(O)(CP(C)C)SC | 83.5 ± 0.8 | -0.2 ± 0.8 |
| CCCC(C)(OP(C)C)SC | 90.1 ± 0.8 | -9.1 ± 0.8 |
| CCCC1(SC)CO1.CPC | 95.8 ± 0.8 | 41.8 ± 0.8 |

---

CSC(=O)CC(N)=O.NN

| product | barrier (kcal/mol) | reaction energy (kcal/mol) |
|---|---|---|
| CSC(=O)CC(N)(O)NN | 40.4 ± 0.7 | -1.1 ± 0.7 |
| CSC(=O)CC(=O)NN.N | 48.0 ± 0.7 | -5.6 ± 0.7 |

---

COC1C=C(C)C1

| product | barrier (kcal/mol) | reaction energy (kcal/mol) |
|---|---|---|
| C=C(C)/C=C/OC | 28.3 ± 0.3 | -12.3 ± 0.3 |
| C=O.CC1C=CC1 | 52.0 ± 0.3 | 14.6 ± 0.3 |
| C=C1C=CC1.CO | 76.6 ± 0.3 | 20.4 ± 0.3 |